[1,6] hydrogen shift, calculated (gas phase, electronic energies; closed-shell steps only)

(barrier, reaction energy; kJ/mol)
- C/C(=C(\Br)C#CNBr)P(C)C → CC(C(Br)=C=C=NBr)=[PH](C)C: 124 ± 3, 42 ± 3
- CNCC(C#CN)ON → C[NH2+]CC(C#C[NH-])ON: 144 ± 3, 132 ± 3
- C=C/C(F)=C(/C)OC → C=[O+][C-](C)/C(F)=C\C: 198 ± 2, 167 ± 2
- C/C(S)=C1\CC(N)(F)C=CO1 → C/C([S-])=C1\CC(N)(F)CC=[O+]1: 236 ± 3, 128 ± 9